Computed activation energies (electronic energies, gas phase; relative to separate molecules; from a machine-learned potential)

**CN1NCCC1(O)ON**
  CNNCCC(=O)ON   activation energy 32.8 ± 0.6 kcal/mol
  C=NC(O)(CCN)ON   activation energy 77.0 ± 0.7 kcal/mol

---

**CC(N)(C#CN)CF**
  CC([NH3+])(C#C[NH-])CF   activation energy 49.9 ± 0.6 kcal/mol
  C=C(C#CN)CF.N   activation energy 70.4 ± 0.6 kcal/mol
  CC(N)(C=C=N)CF   activation energy 73.2 ± 0.6 kcal/mol
  CC1(N)C/C1=C(/N)F   activation energy 73.5 ± 0.6 kcal/mol
  C#CN.C=C(N)CF   activation energy 76.2 ± 0.6 kcal/mol
  C#CN.CC(=N)CF   activation energy 79.5 ± 0.6 kcal/mol
  CC(=N)C#CN.CF   activation energy 104.6 ± 0.6 kcal/mol

---

**O=C1O[C@@H]2O[C@]12Cl**
  O=CC(=O)Cl.[C-]#[O+]   activation energy 17.0 ± 0.5 kcal/mol
  O=C=C(Cl)OC=O   activation energy 25.6 ± 0.5 kcal/mol

---

**NC(N)O.SCC1=CCO1**
  N=CN.O.SCC1=CCO1   activation energy 18.2 ± 0.7 kcal/mol
  NC(O)N/C(=C\CO)CS   activation energy 68.2 ± 0.7 kcal/mol

---

**C=CC1=NNC1.FP1OC1(F)Br**
  FP1OC(F)(Br)CC=C2CNN21   activation energy 31.4 ± 0.8 kcal/mol

---

**C=C(O)C(=C)/C(C)=N/C**
  C=C=C(C)NC.C=C=O   activation energy 43.8 ± 0.6 kcal/mol
  C=C(C(C)=O)/C(C)=N/C   activation energy 61.0 ± 0.7 kcal/mol
  C=N/C(C)=C(\C)C(=C)O   activation energy 74.5 ± 0.6 kcal/mol
  C=C1/C(=N/C)CCC1O   activation energy 82.7 ± 2.1 kcal/mol

---

**Cl/C(Br)=C1\CSNO1**
  N=[S+]C/C([O-])=C(\Cl)Br   activation energy 14.2 ± 0.6 kcal/mol
  NO/C(C=S)=C(/Cl)Br   activation energy 59.8 ± 2.1 kcal/mol

---

**C/C=C/C(=O)C(N)=S**
  C/C=C/C(=O)C(=N)S   activation energy 43.4 ± 0.6 kcal/mol
  C=C/C=C(\O)C(N)=S   activation energy 65.2 ± 0.6 kcal/mol
  C=CC.N=C1SC1=O   activation energy 68.8 ± 0.6 kcal/mol
  CCC=C=O.N=C=S   activation energy 73.5 ± 0.6 kcal/mol
  CC=C=C(O)C(N)=S   activation energy 75.4 ± 0.6 kcal/mol